Addition: 17 computed examples (gas phase, no zero-point energy; relative to separate molecules; closed-shell steps only; machine-learned potential, ±0.8 kcal/mol)

barrier in kcal/mol
C=C=NCF.CN(C)CCO | C=CN(CF)C(CO)N(C)C | 46
CC(O)CPO.CC1=CSSC1 | C[C@@H](CPO)O[C@H]1SSC[C@@H]1C | 59
C/N=N\C=O.CSCN1CC1 | CSC(N1CC1)N(C)/N=C\O | 43
C=CCC1=CNO1.C=CSCBr | C=CC[C@@]1([C@H](C)SCBr)C=NO1 | 24
CSC(C)[SiH3].O=NC1=CCS1 | CSC(C)[SiH2]O/N=C1\CCS1 | 20
C=CC(=O)F.NCC1NC1=O | C=C[C@@](O)(F)OC1=N[C@@H]1CN | 28
C=CC1=NNO1.CC1(O)C=CN1 | C[C@@H](O[C@]1(C)C=CN1)C1=NNO1 | 55
C/C(O)=C(/O)F.S=C=C1C=CC1 | CC(=O)C(O)(F)C1CC(=C=S)C1 | 22
BOC(C)=O.O=NC1=NC1Cl | CC(=O)OBO/N=C1\NC1Cl | 9
C=C=C=C(C)S.OC1=NN1 | C=C=CC(C)(S)N1N=C1O | 19
C=N/C(O)=C/Br.CC1CC=NP1 | C=N[C@@](O)(CBr)[C@]1(C)CC=NP1 | 86
CC[SiH](C)S.OC1=NN=CC1 | CC[Si@@H](S)C[C@]1(O)CCN=N1 | 58
Brc1ccoc1.NOC1=C(S)C1 | NO[C@@]1([C@]2(Br)C=COC2)CC1=S | 27
CC(F)(F)C#N.Cn1[nH]c(=O)onco1 | Cn1nc(OC(=N)C(C)(F)F)onco1 | 26
C=N/C(O)=C/Br.CC1CC=NP1 | CC1CC=NP1C/N=C(/O)CBr | 30
CC1(O)BOC1.NC#CS | C[C@@]1(O)COB1[C@@H](N)[C]S | 18
C1=CSNOC1.NC1(F)CC1 | FC1(NC2CONSC2)CC1 | 69